Lowest calculated barriers found (gas phase, no zero-point energy; reactants and products apart; closed-shell steps only)

**N=C1NCCC1N=O**

| product | reaction energy (kcal/mol) | barrier (kcal/mol) |
|---|---|---|
| N#CNCC/C=N/O | -4.2 ± 0.6 | 31.9 ± 0.6 |
| N=C=NCC/C=N\O | 1.6 ± 0.6 | 45.7 ± 0.6 |
| NC1=NCCC1N=O | -2.4 ± 0.6 | 52.0 ± 0.6 |
| N=C1NCC/C1=N/O | -17.6 ± 0.6 | 58.3 ± 0.6 |
| C1CC2=NONC2N1 | 27.0 ± 0.6 | 66.6 ± 0.6 |
| NC1=C(N=O)CCN1 | -6.9 ± 0.6 | 73.2 ± 0.6 |

---

**NC(=O)C[C@@H](C=O)[C@@H]1CO1**

| product | reaction energy (kcal/mol) | barrier (kcal/mol) |
|---|---|---|
| NC1=C[C@H]([C@@H]2CO2)[C@H](O)O1 | 18.3 ± 0.7 | 49.0 ± 0.8 |
| N=C1C[C@H]([C@@H]2CO2)[C@H](O)O1 | 7.4 ± 0.7 | 53.8 ± 0.7 |
| NC(=O)C/C(C=O)=C/CO | -13.1 ± 0.7 | 55.1 ± 0.7 |
| NC(=O)CC(C=O)CC=O | -24.1 ± 0.7 | 65.7 ± 2.1 |
| NC(=O)C/C(=C\O)C1CO1 | 3.4 ± 0.7 | 76.8 ± 0.7 |

---

**C=C(NC)O/C=N/C**

| product | reaction energy (kcal/mol) | barrier (kcal/mol) |
|---|---|---|
| C=C=NC.CNC=O | 8.0 ± 0.6 | 32.0 ± 0.6 |
| C/N=C/CC(=O)NC | -26.6 ± 0.6 | 53.8 ± 0.6 |
| C/N=C/O.C=C=NC | 19.5 ± 0.6 | 57.7 ± 0.6 |
| C/N=C(/C)O/C=N/C | -7.6 ± 0.6 | 60.7 ± 0.6 |

---

**COC1=C(C)C(C)N(C)C1**

| product | reaction energy (kcal/mol) | barrier (kcal/mol) |
|---|---|---|
| C.COc1cn(C)cc1C | -3.1 ± 0.7 | 65.6 ± 0.7 |
| COC1=C(C)C(C)[NH+](C)[CH-]1 | 43.7 ± 0.7 | 71.5 ± 0.7 |

---

**O=C(F)C1=CC=COO1**

| product | reaction energy (kcal/mol) | barrier (kcal/mol) |
|---|---|---|
| O=C/C=C\C(=O)C(=O)F | -58.8 ± 0.6 | 1.5 ± 0.7 |

---

**C=C(C)/C(S)=C(/C)N**

| product | reaction energy (kcal/mol) | barrier (kcal/mol) |
|---|---|---|
| CC(=N)C(S)=C(C)C | -0.7 ± 0.6 | 29.3 ± 0.6 |
| CC(C)=C1SC1(C)N | 2.4 ± 0.6 | 35.4 ± 0.7 |
| C=C(C)[C@@H]1S[C@]1(C)N | -0.8 ± 0.6 | 39.8 ± 0.6 |
| CC1=C(S)C(C)(N)C1 | 6.8 ± 0.6 | 47.8 ± 0.6 |
| C/C(N)=C1\SC1(C)C | 4.8 ± 0.6 | 54.9 ± 0.6 |
| C=C(N)C(S)=C(C)C | 1.0 ± 0.6 | 62.9 ± 0.6 |
| C.C=C=C(S)C(C)=N | 31.0 ± 0.6 | 81.7 ± 0.6 |

---

**C/C=C1\ON1C.O=CCOCl**

| product | reaction energy (kcal/mol) | barrier (kcal/mol) |
|---|---|---|
| C[C@@H]1C(=O)N(C)O[C@@H]1COCl | -66.2 ± 0.8 | 21.9 ± 0.8 |

---

**NCCC(Cl)C=O**

| product | reaction energy (kcal/mol) | barrier (kcal/mol) |
|---|---|---|
| O[C@@H]1NCC[C@H]1Cl | -8.0 ± 0.5 | 28.1 ± 0.5 |
| Cl.NC/C=C\C=O | 18.7 ± 0.5 | 60.5 ± 0.5 |
| C=CN.O/C=C/Cl | 32.3 ± 0.5 | 64.8 ± 0.5 |
| O=CNCCCCl | -15.5 ± 0.5 | 68.8 ± 0.5 |
| NCCCCl.[C-]#[O+] | 0.6 ± 0.5 | 72.4 ± 0.5 |
| NCC/C(Cl)=C\O | 5.2 ± 0.5 | 73.4 ± 0.5 |